Computed activation energies (gas phase, no zero-point energy; relative to separate molecules; closed-shell steps only; machine-learned potential)

Reactions of COC(Br)SS.FOOC1OS1
  COC(Br)S[S-].F.O=[O+]C1OS1   activation energy 110 ± 9 kJ/mol  (loss of hydrogen fluoride)
Reactions of CCC(N)CONC
  C=N.CCC(N)CO   activation energy 246 ± 2 kJ/mol
  CCC(N)C=O.CN   activation energy 301 ± 2 kJ/mol  (loss of methylamine)
  C/C=C/CONC.N   activation energy 328 ± 2 kJ/mol  (loss of ammonia)
  CCC=N.CNOC   activation energy 341 ± 9 kJ/mol